Computed reactant, transition state and product (gas phase, electronic energies; ±3 kJ/mol)

C=COC1=C=NN2NN2C1 → C=COC(=C)C#N.N1=NN1 (retro-[4+2] cycloaddition)

16
reactant, positions in Å
C 3.09 1.36 0.45
C 1.94 0.86 0.85
O 1.41 -0.27 0.25
C 0.09 -0.43 0.37
C -0.82 0.30 1.04
N -2.05 0.44 0.82
N -2.28 0.47 -0.64
N -2.96 -0.78 -0.94
N -1.55 -0.60 -1.34
C -0.63 -1.42 -0.48
H 3.63 0.93 -0.39
H 3.50 2.21 0.96
H 1.34 1.25 1.66
H -3.50 -0.59 -1.78
H -1.21 -2.13 0.11
H 0.05 -1.93 -1.16

16
transition state, 8 kJ/mol above the reactant
C 3.07 1.39 0.45
C 1.91 0.87 0.84
O 1.42 -0.27 0.23
C 0.10 -0.50 0.40
C -0.81 0.23 1.07
N -1.99 0.52 0.97
N -2.25 0.49 -0.78
N -2.96 -0.77 -0.92
N -1.56 -0.59 -1.36
C -0.60 -1.43 -0.48
H 3.63 0.97 -0.37
H 3.46 2.25 0.97
H 1.31 1.25 1.65
H -3.53 -0.67 -1.76
H -1.24 -2.13 0.05
H 0.07 -1.94 -1.18

16
product, -210 kJ/mol relative to the reactant
C 3.23 1.09 1.37
C 1.95 0.78 1.23
O 1.58 -0.22 0.37
C 0.26 -0.52 0.20
C -0.72 0.39 0.73
N -1.51 1.12 1.16
N -2.96 0.72 -1.83
N -3.24 -0.76 -1.52
N -2.44 -0.03 -2.61
C -0.11 -1.61 -0.47
H 4.00 0.57 0.81
H 3.51 1.88 2.05
H 1.15 1.27 1.77
H -4.14 -0.91 -1.98
H -1.16 -1.81 -0.63
H 0.64 -2.28 -0.87

Changing bonds at start, saddle and product (Å; atoms numbered as listed): N6-N7 1.48, 1.77, 3.35; N9-C10 1.51, 1.55, 3.53


CCCC(N)CCOC#N → C=CC(N)CCC.N=C=O (loss of isocyanic acid)

24
reactant, positions in Å
C -2.15 -1.25 1.44
C -0.70 -1.01 1.84
C 0.17 -0.55 0.68
C -0.25 0.78 0.06
N -0.33 1.79 1.11
C 0.67 1.20 -1.09
C 0.66 0.33 -2.32
O 1.38 -0.93 -2.15
C 2.63 -0.78 -1.87
N 3.75 -0.67 -1.61
H -2.73 -1.66 2.27
H -2.64 -0.32 1.14
H -2.22 -1.95 0.60
H -0.67 -0.28 2.64
H -0.28 -1.94 2.24
H 1.21 -0.45 1.02
H 0.18 -1.32 -0.09
H -1.26 0.67 -0.35
H 0.57 1.89 1.56
H -0.57 2.69 0.72
H 1.70 1.31 -0.72
H 0.37 2.20 -1.42
H 1.11 0.84 -3.17
H -0.35 0.01 -2.58

24
transition state, 141 kJ/mol above the reactant
C -2.23 -1.37 1.21
C -0.84 -1.04 1.74
C 0.11 -0.57 0.65
C -0.15 0.87 0.20
N 0.27 1.77 1.27
C 0.53 1.17 -1.14
C 0.24 0.40 -2.27
O 1.93 -0.87 -2.62
C 2.64 -0.42 -1.76
N 3.08 0.23 -0.85
H -2.89 -1.70 2.01
H -2.70 -0.50 0.74
H -2.18 -2.16 0.46
H -0.90 -0.27 2.52
H -0.43 -1.93 2.22
H 1.15 -0.62 1.00
H 0.05 -1.25 -0.20
H -1.22 1.02 0.08
H 1.28 1.71 1.39
H 0.05 2.73 1.04
H 1.74 0.89 -0.91
H 0.67 2.23 -1.35
H 0.38 0.80 -3.27
H -0.34 -0.51 -2.20

24
product, -49 kJ/mol relative to the reactant
C -2.58 -0.83 1.49
C -1.13 -1.24 1.28
C -0.52 -0.69 -0.00
C -0.49 0.84 -0.07
N 0.23 1.37 1.09
C 0.06 1.37 -1.37
C 0.47 0.65 -2.43
O 4.54 -1.53 -0.27
C 3.82 -0.62 -0.37
N 3.13 0.38 -0.35
H -3.01 -1.35 2.34
H -2.66 0.24 1.68
H -3.18 -1.07 0.61
H -0.53 -0.91 2.13
H -1.06 -2.33 1.24
H 0.51 -1.06 -0.10
H -1.08 -1.06 -0.86
H -1.52 1.20 0.01
H 1.21 1.12 1.03
H 0.18 2.38 1.11
H 2.43 0.59 -1.05
H 0.14 2.45 -1.42
H 0.86 1.14 -3.31
H 0.42 -0.43 -2.44

Changing bonds at start, saddle and product (Å; atoms numbered as listed): C6-H21 1.09, 1.26, 2.51; C7-O8 1.46, 2.14, 5.10; N10-H21 2.98, 1.50, 1.01


C=CC#CC(C)NC → C=CC=C=CC.C=N

19
reactant, positions in Å
C 3.75 0.14 1.07
C 2.50 -0.27 1.36
C 1.36 0.06 0.58
C 0.38 0.33 -0.08
C -0.83 0.66 -0.86
C -1.04 -0.36 -1.97
N -2.04 0.79 -0.04
C -2.35 -0.38 0.77
H 4.58 -0.15 1.70
H 3.94 0.77 0.22
H 2.33 -0.90 2.22
H -0.68 1.64 -1.31
H -0.18 -0.36 -2.63
H -1.93 -0.09 -2.54
H -1.16 -1.36 -1.57
H -1.92 1.59 0.58
H -2.66 -1.20 0.13
H -1.52 -0.72 1.39
H -3.19 -0.14 1.42

19
transition state, 198 kJ/mol above the reactant
C 3.09 -0.10 1.34
C 1.85 -0.50 1.62
C 0.65 -0.07 0.90
C 0.54 0.53 -0.26
C -0.55 0.79 -1.11
C -0.78 -0.20 -2.23
N -1.96 0.71 -0.13
C -2.22 -0.30 0.67
H 3.93 -0.47 1.91
H 3.28 0.60 0.54
H 1.69 -1.19 2.44
H -0.65 1.82 -1.44
H 0.03 -0.13 -2.96
H -1.72 -0.00 -2.73
H -0.79 -1.22 -1.84
H -1.99 1.59 0.36
H -2.23 -1.30 0.26
H -0.33 -0.32 1.40
H -2.49 -0.14 1.70

19
product, 59 kJ/mol relative to the reactant
C 2.93 -0.13 1.37
C 1.78 -0.14 2.04
C 0.46 0.19 1.47
C 0.27 0.66 0.26
C 0.11 1.13 -0.95
C -0.08 0.27 -2.17
N -3.22 0.06 -0.38
C -2.90 -1.12 -0.01
H 3.86 -0.38 1.86
H 2.96 0.12 0.32
H 1.78 -0.40 3.09
H 0.11 2.21 -1.09
H 0.68 0.51 -2.91
H -1.05 0.45 -2.62
H -0.00 -0.78 -1.92
H -2.40 0.66 -0.34
H -3.66 -1.89 0.01
H -0.40 0.03 2.11
H -1.89 -1.40 0.29

Changing bonds at start, saddle and product (Å; atoms numbered as listed): C5-N7 1.46, 1.72, 3.55; C8-H18 1.10, 2.03, 3.47; C3-H18 3.09, 1.12, 1.08